Computed reactions, easiest found (gas phase, no zero-point energy; products apart; ±2 kJ/mol)

**C=N/C(CO)=C(/O)Br**
  C=NC(=C)C(=O)Br.O   barrier 101 kJ/mol, ΔE = -25 kJ/mol
  OCC1=NCC1(O)Br   barrier 172 kJ/mol, ΔE = -6 kJ/mol
  Br.C=NC(=C=O)CO   barrier 193 kJ/mol, ΔE = 51 kJ/mol
  O/C(Br)=C1\COCN1   barrier 253 kJ/mol, ΔE = -30 kJ/mol
  OC(Br)C1=NCOC1   barrier 376 kJ/mol, ΔE = -87 kJ/mol